Calculated reaction energies (gas phase, no zero-point energy; reactants and products apart; ±0.8 kcal/mol)

reaction, reaction energy (kcal/mol)
CCCC(=O)F.c1ccoc1>>CCC[C@]1(F)O[C@H]2C=C[C@@H]1O2  +15.0
CCCC(=O)F.c1ccoc1>>CC/C=C(\F)OC1C=COC1  +27.3
CCCC(=O)F.c1ccoc1>>CC/C=C(\F)OC1CC=CO1  +21.4
CCCC(=O)F.c1ccoc1>>CCCC(=O)c1ccoc1.F  +0.4
CCCC(=O)F.c1ccoc1>>O=C(F)CCCC1C=CCO1  -3.3
CCCC(=O)F.c1ccoc1>>CCC[C@](O)(F)[C@H]1C=C=CO1  +64.5